Isomers, calculated energies in kcal/mol (gas phase, electronic energies; best shapes found; from a machine-learned potential, ±0.5 kcal/mol)

CC1=C(C)[C@@H](C)O[C@@H](C)C1  0
CC/C(C)=C(/C)CC(C)=O  2
C=C/C(C)=C(/C)CC(C)O  15
C/C=C/C(C)=C(/C)C(C)O  15